Computed reactions and barriers (gas phase, electronic energies; products apart; from a machine-learned potential, ±0.6 kcal/mol)

reactant: CC1=C(N)[O:1][CH2:2][S:3][CH2:4]1
product: CC(C(N)=[O:1])=[CH2:4].[CH2:2]=[S:3]
bonds: broken O1–C2, S3–C4
barrier: 28.2 kcal/mol
reaction energy: 13.5 kcal/mol

reactant: C[C:1]1=C([NH2:2])OCSC1
product: C[CH:1]1CSCOC1=[NH:2]
bonds: broken N2–H3; formed C1–H3
barrier: 63.0 kcal/mol
reaction energy: -2.0 kcal/mol

reactant: CC1=[C:1]([NH2:2])[O:3]CSC1
product: CC(CSC[OH:3])=[C:1]=[NH:2]
bonds: broken C1–O3, N2–H4; formed O3–H4
barrier: 65.8 kcal/mol
reaction energy: 21.8 kcal/mol